Computed reactions, easiest found (gas phase, electronic energies; reactants and products apart; closed-shell steps only; from a machine-learned potential)

Start: C1=CC12CO2.C=C=C(Br)CC
1. C#C[C@](Br)(CC)[C@H]1C[C@]12CO2; barrier 93 ± 3 kJ/mol   ΔE = -186 ± 3 kJ/mol
2. C#C[C@](Br)(CC)[C@@H]1C[C@]12CO2; barrier 97 ± 3 kJ/mol   ΔE = -191 ± 3 kJ/mol
3. CC/C(Br)=C1\CC2C=C2CO1; barrier 147 ± 3 kJ/mol   ΔE = -240 ± 3 kJ/mol

Start: C=C(O)C(=O)CNO
1. O=C1CC1(O)CNO; barrier 175 ± 2 kJ/mol   ΔE = 138 ± 2 kJ/mol
2. C/C(O)=C(/[O-])C[NH+]=O; barrier 181 ± 9 kJ/mol   ΔE = 112 ± 9 kJ/mol
3. C=C(O)C(=O)C[NH2+][O-]; barrier 221 ± 2 kJ/mol   ΔE = 89 ± 2 kJ/mol
4. C=C(O)C(=O)C=N.O; barrier 221 ± 2 kJ/mol   ΔE = -92 ± 2 kJ/mol
5. CC(=O)C(=O)CNO; barrier 296 ± 2 kJ/mol   ΔE = -19 ± 2 kJ/mol
6. C=C=O.O=CCNO; barrier 448 ± 2 kJ/mol   ΔE = 110 ± 2 kJ/mol

Start: C=CB(O)C(C)CP
1. C[C@H]1CP[C@H](C)B1O; barrier 190 ± 2 kJ/mol   ΔE = -91 ± 2 kJ/mol
2. C/C=C/P.C=CBO; barrier 215 ± 2 kJ/mol   ΔE = 121 ± 2 kJ/mol
3. C[C@H]1B(O)[C@@H](C)[C@H]1P; barrier 273 ± 9 kJ/mol   ΔE = 35 ± 2 kJ/mol
4. C[C@H]1CPC[C@H]1BO; barrier 293 ± 2 kJ/mol   ΔE = -51 ± 2 kJ/mol
5. C=CB(OP)C(C)C; barrier 330 ± 2 kJ/mol   ΔE = -5 ± 2 kJ/mol
6. C[C@H]1B(O)CC[C@H]1P; barrier 396 ± 2 kJ/mol   ΔE = -56 ± 2 kJ/mol
7. OB1CCCC1CP; barrier 401 ± 2 kJ/mol   ΔE = -58 ± 2 kJ/mol

Start: C[C@H](O)[C@@H]1CCS1
1. C=CC(C)O.C=S; barrier 239 ± 9 kJ/mol   ΔE = 139 ± 2 kJ/mol
2. C[C@@H]1OCC[C@@H]1S; barrier 266 ± 9 kJ/mol   ΔE = -15 ± 2 kJ/mol
3. C[C@@H]1CCS[C@H]1O; barrier 317 ± 2 kJ/mol   ΔE = -59 ± 2 kJ/mol
4. C/C=C1\CCS1.O; barrier 318 ± 2 kJ/mol   ΔE = 58 ± 2 kJ/mol
5. C.O=CC1CCS1; barrier 385 ± 2 kJ/mol   ΔE = 60 ± 2 kJ/mol

Start: C=C/C=C/C(ON)C(=C)C
1. C[C@]12CCC=C[C@H]1[C@@H]2ON; barrier 191 ± 3 kJ/mol   ΔE = -46 ± 3 kJ/mol
2. C[C@H]1CCC=C=C[C@@H]1ON; barrier 338 ± 3 kJ/mol   ΔE = 42 ± 3 kJ/mol
3. C=CC/C=C(/ON)C(=C)C; barrier 340 ± 3 kJ/mol   ΔE = 8 ± 3 kJ/mol
4. C=C/C=C/C1ONC1(C)C; barrier 358 ± 3 kJ/mol   ΔE = 1 ± 3 kJ/mol

Start: C=C(C)S/C(F)=C\N
1. C=C=C.NCC(F)=S; barrier 254 ± 2 kJ/mol   ΔE = 132 ± 2 kJ/mol
2. C=C(C)SC#CN.F; barrier 278 ± 2 kJ/mol   ΔE = 113 ± 2 kJ/mol

Start: C1=C(C2=NS2)OCO1
1. S=C=NC1=COCO1; barrier 117 ± 9 kJ/mol   ΔE = -147 ± 2 kJ/mol
2. N#CSC1=COCO1; barrier 133 ± 9 kJ/mol   ΔE = -116 ± 2 kJ/mol
3. [S-]N=C=C1C=[O+]CO1; barrier 197 ± 9 kJ/mol   ΔE = -37 ± 2 kJ/mol
4. O=C(C1=NS1)C1CO1; barrier 237 ± 2 kJ/mol   ΔE = 44 ± 2 kJ/mol

Start: C=C1S[C@H](F)C[C@]1(F)Cl
1. C=C1SC(F)C=C1F.Cl; barrier 235 ± 3 kJ/mol   ΔE = 60 ± 3 kJ/mol
2. C=C1SC=CC1(F)Cl.F; barrier 237 ± 3 kJ/mol   ΔE = 48 ± 3 kJ/mol
3. C=C1SC(F)C=C1Cl.F; barrier 252 ± 3 kJ/mol   ΔE = 37 ± 3 kJ/mol
4. C=C(S)C(F)(Cl)/C=C/F; barrier 315 ± 9 kJ/mol   ΔE = 96 ± 3 kJ/mol
5. CC1=[S+][C-](F)CC1(F)Cl; barrier 328 ± 3 kJ/mol   ΔE = 168 ± 3 kJ/mol
6. CC(=S)C(F)(Cl)/C=C/F; barrier 345 ± 3 kJ/mol   ΔE = 80 ± 3 kJ/mol
7. C=CC(F)(Cl)CC(F)=S; barrier 348 ± 3 kJ/mol   ΔE = 57 ± 3 kJ/mol
8. C=C(F)C(F)(Cl)CC=S; barrier 369 ± 3 kJ/mol   ΔE = 86 ± 3 kJ/mol